Isomers, calculated energies in kJ/mol (gas phase, electronic energies; best shapes found)

| isomer | energy |
|---|---|
| CC1(C)COCC1=O | 0 |
| CC1(C)COC1C=O | 96 ± 1 |
| CC1(C)COC12CO2 | 151 ± 1 |

| isomer | energy |
|---|---|
| C#CCOBC=C | 0 |
| CC1BOC=C=C1 | 25 ± 2 |
| BOC=C=CC=C | 26 ± 2 |
| CC12BOC=C1C2 | 36 ± 2 |
| BOC=C=C=CC | 55 ± 2 |

| isomer | energy |
|---|---|
| C[C@@H]1C(=O)[C@](C)(Cl)[C@]1(C)CO | 0 |
| C=C(CO)[C@H](C)C(=O)[C@H](C)Cl | 7 ± 3 |
| C=C(CO)C(C)/C(O)=C(/C)Cl | 43 ± 3 |

| isomer | energy |
|---|---|
| CO[C@H]1CC[C@@](C)(O)C1=O | 0 |
| CCC(OC)C(=O)C(C)=O | 26 ± 2 |
| COC1=C(O)C(C)(O)CC1 | 27 ± 2 |
| C=CC(OC)/C(O)=C(\C)O | 96 ± 2 |